Computed reactant, transition state and product (electronic energies, gas phase; machine-learned potential, ±1.4 kcal/mol)

C=C1[C@H]2CC[C@@H]1[C@H](C)S2 → C=C1C=CC[C@@H]1[C@H](C)S

Reactant (Å):
C -0.6 2.3 1.1
C -0.2 1.1 0.8
C 0.8 0.2 1.4
C 0.0 -1.1 1.6
C -0.9 -1.1 0.3
C -0.7 0.2 -0.4
C 0.6 0.2 -1.3
C 0.6 -0.9 -2.3
S 2.0 -0.0 -0.0
H -0.2 2.8 2.0
H -1.4 2.8 0.6
H 1.3 0.6 2.2
H -0.6 -1.0 2.5
H 0.6 -1.9 1.7
H -2.0 -1.1 0.6
H -0.7 -1.9 -0.3
H -1.5 0.6 -1.0
H 0.8 1.2 -1.7
H -0.2 -0.7 -3.0
H 1.6 -0.8 -2.9
H 0.6 -1.9 -1.9

Transition state (Å), 52 kcal/mol above it:
C -0.3 2.5 0.7
C -0.2 1.1 0.9
C 0.1 0.5 2.0
C 0.1 -1.0 1.8
C -0.8 -1.2 0.6
C -0.5 0.1 -0.2
C 0.6 -0.0 -1.2
C 0.2 -0.8 -2.5
S 2.2 -0.7 -0.5
H 0.0 3.2 1.5
H -0.6 2.9 -0.3
H 0.5 0.9 2.9
H -0.1 -1.6 2.7
H 1.2 -1.3 1.5
H -1.8 -1.2 0.9
H -0.6 -2.1 0.0
H -1.4 0.4 -0.8
H 0.9 1.0 -1.5
H -0.6 -0.3 -2.9
H 1.0 -0.9 -3.2
H -0.1 -1.8 -2.2

Product (Å), at +6 kcal/mol:
C 0.5 2.3 0.7
C -0.0 1.1 0.9
C -0.1 0.4 2.2
C -0.6 -0.8 2.1
C -0.9 -1.2 0.6
C -0.5 0.1 -0.1
C 0.4 -0.1 -1.3
C -0.1 -1.0 -2.4
S 2.0 -0.8 -0.8
H 0.8 2.9 1.5
H 0.5 2.7 -0.3
H 0.1 0.9 3.1
H -0.8 -1.5 2.9
H 2.3 0.2 0.1
H -1.9 -1.5 0.5
H -0.2 -2.0 0.3
H -1.4 0.5 -0.6
H 0.7 0.9 -1.7
H -1.1 -0.6 -2.7
H 0.6 -1.1 -3.2
H -0.3 -2.0 -2.0

Changing bonds at start, saddle and product (Å; atoms numbered as listed): C3–S9 1.84, 3.46, 3.89; C4–H14 1.09, 1.12, 3.67; S9–H14 2.85, 2.31, 1.34